Loss of ethane, calculated (gas phase, electronic energies; products apart; closed-shell steps only; ±3 kJ/mol)

(reaction energy; kJ/mol)
- CCC1(C)N=CNN1 → CC.Cc1nc[nH]n1: -61
- CCC(C)N/C(C)=N/N → C/C=N\C(C)=N\N.CC: 92
- CC[C@@](C)(S)[C@@H](C)C(C)=O → CC.CC(=O)C(C)C(C)=S: 70
- C=C[C@@H](O)[C@@](C)(O)CC → C=CC(O)C(C)=O.CC: 43
- CBO/C(=C/C)CCC → C=CC(=C)OBC.CC: 91
- C=C(C#N)C(S)(CC)CC → C=C(C#N)C(=S)CC.CC: 73
- CC[C@@H](N)C#C[C@H](C)N → CC.CC(N)C#CC=N: 76
- CC[C@@](N)(OC)[C@H](C)CO → CC.COC(=N)C(C)CO: 23
- CCC(O)(CF)C(C)(N)N → CC.CC(N)(N)C(=O)CF: 61
- CCC1(C)N=CNN1 → CC.Cc1ncn[nH]1: -62